Calculated reaction path (electronic energies, gas phase; ±3 kJ/mol)

C=C(Br)ON(N)Cl → C=C([O-])Br.[NH2+]=NCl (dissociation)

11
reactant, positions in Å
C -1.448 1.312 -0.028
C -1.129 0.248 0.698
Br -2.169 -0.376 2.132
O -0.041 -0.566 0.578
N 0.834 -0.133 -0.507
N 1.622 -1.234 -0.819
Cl 1.910 1.054 0.229
H -0.815 1.633 -0.837
H -2.350 1.852 0.201
H 1.926 -1.701 0.032
H 1.029 -1.856 -1.352

11
transition state, 22 kJ/mol above the reactant
C -1.618 0.916 -0.374
C -0.816 0.531 0.630
Br -1.442 -0.865 1.825
O 0.393 0.947 0.861
N 1.464 0.191 -0.314
N 1.078 -1.061 -0.554
Cl 2.874 0.144 0.669
H -1.264 1.692 -1.038
H -2.603 0.499 -0.501
H 1.062 -1.693 0.243
H 0.240 -1.068 -1.120

11
product, -12 kJ/mol relative to the reactant
C -1.297 0.246 -0.094
C -0.636 0.717 1.075
Br -0.866 -0.501 2.630
O 0.110 1.648 1.146
N 1.692 0.247 -0.591
N 0.597 -0.377 -0.979
Cl 2.389 -0.657 0.694
H -1.494 0.992 -0.851
H -1.932 -0.624 -0.038
H 0.490 -1.362 -0.757
H 0.313 -0.097 -1.906

Bond lengths, start to saddle to product (Å; atoms in order): O4–N5 1.46, 1.76, 2.73